Easiest reactions found, calculated (gas phase, electronic energies; reactants and products apart; machine-learned potential)

**C=C(C)B(O)O.c1ccoc1**
- C[C@]1(B(O)O)C[C@H]2C=C[C@@H]1O2: Ea = 1.07 ± 0.03 eV, reaction energy -0.29 ± 0.03 eV  ([4+2] cycloaddition)
- C=C(C)B(O)OC1CC=CO1: Ea = 2.49 ± 0.03 eV, reaction energy -0.08 ± 0.03 eV  (addition)
- C=C(C)B(O)OC1C=COC1: Ea = 2.60 ± 0.03 eV, reaction energy 0.27 ± 0.03 eV  (addition)
- C=CC.OB(O)c1ccoc1: Ea = 2.65 ± 0.03 eV, reaction energy -0.05 ± 0.03 eV
- C=C(C)B(O)OC1C=CCO1: Ea = 2.72 ± 0.03 eV, reaction energy 0.11 ± 0.03 eV  (addition)
**C=CCCl.O=C=C=C=CCl**
- O=C1C#C[C@H](Cl)C[C@H]1CCl: Ea = 0.85 ± 0.03 eV, reaction energy -1.00 ± 0.03 eV  ([4+2] cycloaddition)
- O=C1C#C[C@H](Cl)[C@H](CCl)C1: Ea = 0.89 ± 0.03 eV, reaction energy -0.90 ± 0.03 eV  ([4+2] cycloaddition)
- O=C=C/C(=C/Cl)C/C=C\Cl: Ea = 0.97 ± 0.03 eV, reaction energy -2.13 ± 0.03 eV  (addition)
- Cl/C=C1/C#COC(CCl)C1: Ea = 1.37 ± 0.09 eV, reaction energy 0.42 ± 0.03 eV  ([4+2] cycloaddition)
- O=C(C=C=CCl)C/C=C\Cl: Ea = 1.62 ± 0.03 eV, reaction energy -1.68 ± 0.03 eV  (addition)
**C=C(C)/C=C(/C)CCl**
- CC(C)=C/C(C)=C/Cl: Ea = 1.57 ± 0.02 eV, reaction energy -0.08 ± 0.02 eV  ([1,5] hydrogen shift)
- CC1=CC(C)=C(Cl)C1.[H][H]: Ea = 4.47 ± 0.09 eV, reaction energy 0.53 ± 0.02 eV  (loss of hydrogen)
**C=C/C=C\C(C)=O**
- CC1=CC=CCO1: Ea = 1.03 ± 0.01 eV, reaction energy -0.04 ± 0.01 eV  (ring closure (ring of 6))
- C=C=C/C=C(/C)O: Ea = 1.79 ± 0.01 eV, reaction energy 0.84 ± 0.01 eV  ([1,5] hydrogen shift)
- C[C@]12CC=C[C@H]1O2: Ea = 2.24 ± 0.01 eV, reaction energy 0.43 ± 0.01 eV
- CC1=C[C@H]2C[C@H]2O1: Ea = 2.33 ± 0.09 eV, reaction energy 0.48 ± 0.01 eV
- CC/C=C\C=C=O: Ea = 2.86 ± 0.01 eV, reaction energy 0.26 ± 0.01 eV  ([1,5] shift of a group)
- C=C/C=C\C(=C)O: Ea = 2.90 ± 0.01 eV, reaction energy 0.46 ± 0.01 eV  ([1,3] hydrogen shift)
- C=C1C=CC(C)O1: Ea = 2.91 ± 0.01 eV, reaction energy -0.06 ± 0.01 eV
**ClC1CO1.SC1=NC1Cl**
- O[C@H](Cl)CSC1=N[C@H]1Cl: Ea = 1.75 ± 0.03 eV, reaction energy -1.86 ± 0.03 eV
**CC#C/C=C\C.[SiH4]**
- CC=C=CC(C)[SiH3]: Ea = 1.82 ± 0.02 eV, reaction energy -1.04 ± 0.02 eV  (addition)
- CCC=C=C(C)[SiH3]: Ea = 1.88 ± 0.02 eV, reaction energy -1.22 ± 0.02 eV  (addition)
- CC#CC([SiH3])CC: Ea = 2.28 ± 0.02 eV, reaction energy -1.15 ± 0.02 eV  (addition)
- C/C=C\C([SiH3])=C/C: Ea = 2.37 ± 0.02 eV, reaction energy -1.66 ± 0.02 eV  (addition)